Isomers, calculated energies in kcal/mol (electronic energies, gas phase; best shapes found; ±0.6 kcal/mol)

| isomer | energy |
|---|---|
| O=C(Cl)C1(F)CCCC1 | 0 |
| FC1=C(Cl)OCCCC1 | 29 |
| C=CCC/C(F)=C(\O)Cl | 40 |
| O=C=C(F)CCCCCl | 41 |